[1,3] shift of a group, calculated (gas phase, no zero-point energy; closed-shell steps only)

(reaction energy; kJ/mol)
- O=C=NSC(=C=O)N=O → O=C=NC(=O)C(=S)N=O: -35 ± 3
- CCC(=C=O)CN → C=C(CC)C(N)=O: -106 ± 2
- CC(Cl)/C(=C/S)CN → C/C=C(\CN)C(S)Cl: 24 ± 2
- O[C@@H]1NOC(F)=N[C@H]1Br → O[C@H]1C=N[C@](F)(Br)ON1: 39 ± 3
- C#C[C@@]1(C(=O)Cl)S[C@]1(C)O → CC1(O)SC=C=C1C(=O)Cl: 87 ± 9
- CSCN(C)/C=C/P(C)C → CP(C)/C=C/[N+](C)(C)C[S-]: 133 ± 3